Computed reactant, transition state and product (gas phase, no zero-point energy; machine-learned potential, ±0.6 kcal/mol)

CC1C=CN(C=O)OC1 → C/C=C/C=N/C=O.C=O (retro-[4+2] cycloaddition)

Reactant (Å):
C -0.10 -2.29 0.83
C -0.63 -0.94 0.35
C -0.19 0.18 1.24
C 0.26 1.33 0.74
N 0.26 1.57 -0.63
C 0.80 2.66 -1.25
O 1.38 3.54 -0.67
O -0.46 0.69 -1.43
C -0.14 -0.65 -1.06
H -0.45 -2.50 1.84
H 0.99 -2.29 0.85
H -0.44 -3.10 0.19
H -1.73 -0.98 0.33
H -0.20 0.04 2.31
H 0.66 2.15 1.31
H 0.63 2.62 -2.34
H -0.63 -1.27 -1.80
H 0.94 -0.79 -1.12

Transition state (Å), 33.2 kcal/mol above it:
C -0.42 -2.29 0.84
C -0.39 -0.86 0.37
C 0.29 0.09 1.18
C 0.34 1.41 0.74
N -0.33 1.67 -0.36
C -0.13 2.91 -1.00
O -0.13 3.96 -0.41
O 0.45 0.38 -1.73
C 0.51 -0.80 -1.19
H -1.08 -2.39 1.70
H 0.57 -2.64 1.13
H -0.80 -2.95 0.06
H -1.31 -0.47 -0.05
H 0.98 -0.24 1.95
H 1.03 2.13 1.15
H -0.04 2.80 -2.08
H -0.10 -1.57 -1.68
H 1.50 -1.16 -0.90

Product (Å), at -0.4 kcal/mol:
C -0.56 -2.42 1.64
C -0.43 -1.09 0.98
C 0.46 -0.16 1.35
C 0.55 1.15 0.70
N -0.11 1.44 -0.36
C 0.02 2.77 -0.82
O -0.02 3.74 -0.12
O 0.85 0.65 -3.39
C 0.37 -0.17 -2.65
H -1.55 -2.53 2.09
H 0.19 -2.57 2.41
H -0.47 -3.22 0.90
H -1.11 -0.85 0.17
H 1.14 -0.34 2.16
H 1.21 1.89 1.16
H 0.11 2.82 -1.92
H -0.70 -0.40 -2.67
H 0.98 -0.74 -1.94

Changing bonds at start, saddle and product (Å; atoms numbered as listed): C2–C9 1.52, 1.80, 3.84; N5–O8 1.39, 2.04, 3.28